Substituent effects on [R]NC(N)=S ([1,3] hydrogen shift), computed (electronic energies, gas phase; lowest routes found)

R = bromo: NC(=S)NBr → N/C(S)=N\Br

R,barrier / kcal/mol,reaction energy / kcal/mol
2-furyl,33.5 ± 0.6,9.1 ± 0.6
silyl,39.0 ± 0.4,15.6 ± 0.4
2-oxopropyl,43.6 ± 0.6,15.0 ± 0.6
cyanomethyl,36.1 ± 0.5,11.9 ± 0.5
chloro,28.4 ± 0.4,4.0 ± 0.3
chloromethyl,34.0 ± 0.4,10.3 ± 0.4
phenoxy,33.4 ± 0.8,6.2 ± 0.8
4-pyridyl,35.0 ± 0.7,10.8 ± 0.7
benzyl,39.9 ± 0.8,16.1 ± 0.8
difluoromethyl,36.6 ± 0.5,10.9 ± 0.5
trifluoromethoxy,32.5 ± 0.6,4.4 ± 0.6
methoxycarbonyl,36.5 ± 0.6,15.1 ± 0.6
fluoromethyl,38.3 ± 0.4,14.3 ± 0.4
hydroxy,34.1 ± 0.4,6.3 ± 0.3
isopropenyl,38.8 ± 0.5,12.7 ± 0.5
methyl,37.9 ± 0.4,15.0 ± 0.4
vinyl,36.9 ± 0.5,14.2 ± 0.4
dihydroxyboryl,40.9 ± 0.5,19.8 ± 0.5
propargyl,36.7 ± 0.5,13.3 ± 0.5
methoxy,33.8 ± 0.4,6.4 ± 0.4
methylthio,35.3 ± 0.4,12.7 ± 0.4
acetoxy,34.2 ± 0.6,7.5 ± 0.6
4-(trifluoromethyl)phenyl,34.7 ± 1.0,10.6 ± 1.0
bromo,28.5 ± 0.3,5.2 ± 0.4
4-aminophenyl,36.1 ± 0.8,13.1 ± 0.8
phenyl,35.5 ± 0.7,12.0 ± 0.7
oxiranyl,36.4 ± 0.5,11.6 ± 0.5
carbamoyl,33.6 ± 0.5,11.2 ± 0.5
acetyl,36.2 ± 0.5,15.5 ± 0.5
methoxymethyl,39.7 ± 0.5,13.3 ± 0.5
methylsulfinyl,33.2 ± 0.5,6.9 ± 0.5
carboxymethyl,42.0 ± 0.6,16.3 ± 0.6
hydroxymethyl,39.3 ± 0.4,16.1 ± 0.4
trimethylsilyl,39.1 ± 0.6,16.2 ± 0.6
amino,34.9 ± 0.3,12.0 ± 0.4
dimethylphosphino,35.6 ± 0.5,14.3 ± 0.5
acetamido,35.4 ± 0.6,8.6 ± 0.6
4-chlorophenyl,35.0 ± 0.8,11.2 ± 0.8
cyclobutyl,38.0 ± 0.6,14.8 ± 0.6
methylsulfonyl,32.5 ± 0.6,7.4 ± 0.6
mercapto,34.5 ± 0.4,12.2 ± 0.3
cyclopropyl,38.2 ± 0.5,15.6 ± 0.5
aminomethyl,38.0 ± 0.4,15.3 ± 0.4
tert-butyl,37.0 ± 0.6,16.0 ± 0.6
ethyl,38.1 ± 0.4,15.1 ± 0.4
isopropyl,38.0 ± 0.5,15.4 ± 0.5
fluoro,31.6 ± 0.4,3.9 ± 0.4
formyl,36.3 ± 0.4,15.3 ± 0.4
trifluoromethyl,34.1 ± 0.6,8.4 ± 0.6
allyl,39.3 ± 0.5,14.6 ± 0.5
carboxy,36.0 ± 0.5,14.4 ± 0.5
dimethylamino,35.2 ± 0.5,12.3 ± 0.5
2-hydroxyethyl,40.1 ± 0.5,14.1 ± 0.5